Retro-[4+2] cycloaddition: 6 computed examples (gas phase, no zero-point energy; products apart; closed-shell steps only; machine-learned potential, ±0.6 kcal/mol)

(barrier, reaction energy; kcal/mol)
CC1(S)C=C=NOC1>>C/C(S)=C\C#N.C=O  2.4  -61.4
O=C1C=C=NCS1>>C=S.N#CC=C=O  18.3  1.6
CN1CC(O)N=CO1>>C=NC.O=C/N=C/O  28.6  -12.8
CCN1CC=COC1>>C=CC=O.C=NCC  35.7  21.1
N=C1COC(Cl)=NC1=O>>C=C=N.O=C=NC(=O)Cl  58.1  14.5
COC1=CCNCC1C>>C=C/C(=C/C)OC.C=N  59.0  37.9